Calculated relative energies of isomers, kcal/mol (gas phase, electronic energies; best shapes found)

NCN=C=S < N#CSCN < N=C1NCS1
0.0, 3.6 ± 0.4, 9.8 ± 0.4

C=C/C(=N\C(=O)F)SC < CSC1=NC(F)OC=C1 < CSC1=CCOC(F)=N1
0.0, 3.0 ± 0.6, 10.1 ± 0.6

C/N=C(/C=O)SN(C)O < C/N=C1\SOC1N(C)O < CN=C=C(OS)N(C)O
0.0, 14.6 ± 0.6, 40.1 ± 0.6

NC1=CC2(CS2)NC1 < NC12CN=C(CS1)C2 < NC12C=C(CS1)NC2
0.0, 33.2 ± 0.6, 59.0 ± 0.6

C[C@H]1S[C@@H](O)CC1(C)C < CCC(C)(C)CC(O)=S < CC(SC=O)C(C)(C)C < CC(S)C(C)(C)CC=O < C=CC(C)(C)CC(O)S
0.0, 2.2 ± 0.6, 3.1 ± 0.6, 11.0 ± 0.6, 21.6 ± 0.6

CC[C@H]1N[C@](C)(O)CO1 < CCC(N)OCC(C)=O < CCC(N)O/C=C(\C)O
0.0, 5.5 ± 0.6, 15.0 ± 0.6

FCCOC/N=N/Cl < FCCO/N=N/CCl < C=NN(Cl)OCCF
0.0, 1.7 ± 0.6, 35.8 ± 0.6

CC1=C(S)N(C)C=NC1 < CN1CN2CC2(C)C1=S < C=C1CN[C@H]2N(C)[C@@]12S < CC1=C(S)[NH+](C)C=N[CH-]1
0.0, 0.7 ± 0.6, 27.2 ± 0.6, 37.4 ± 0.7

SC1SCC2=C1CC2 < C=C(C=S)C(=C)CS < S=CC1=C(CS)CC1 < S=C[C@H]1CC[C@@]12CS2 < S/C=C1\CC=C1CS
0.0, 1.3 ± 0.6, 3.1 ± 0.6, 4.0 ± 0.6, 8.9 ± 0.6

Cc1cccoc1=O < C=C1C=C(C)C(=O)O1 < C=C(C=O)C(C)=C=O < CC1=C2CC2OC1=O < CC1(C2=CC2)OC1=O
0.0, 1.9 ± 0.3, 27.7 ± 0.3, 57.8 ± 0.3, 78.1 ± 0.3